Calculated reaction energies (gas phase, electronic energies; reactants and products apart; ±2 kJ/mol)

product, reaction energy (kJ/mol)

# CC(O)(O)C(=N)N(S)CCO
CC(=O)C(=N)N(S)CCO.O	+42
C=CO.CC(O)(O)C(=N)NS	+40

# C=Cc1cccs1.N
NCCc1cccs1	-53
C/C=C1/SC=CC1N	+23
CC(N)c1cccs1	-59
C=C[C@@H]1C=C[C@@H](N)S1	+31
C=C[C@@H]1SC=C[C@H]1N	+36
C=CC1(N)CC=CS1	+29
NC/C=C1/CC=CS1	+29

# C=CC(N)=O.C=P(C)(C)C
CP1(C)(C)CCC=C(N)O1	-104